[1,3] hydrogen shift, calculated barrier (gas phase, no zero-point energy; closed-shell steps only)

(barrier; kcal/mol)
C/N=C(\P)C1(C(=N)NC)CC1 → C/N=C(\P)C1(/C(N)=N\C)CC1: 50.4 ± 0.8
N=NC(S)C1=CC1 → N/N=C(\S)C1=CC1: 58.3 ± 0.5
C/C([O-])=C\C(=O)C[SiH3] → CC(=O)C/C([O-])=C\[SiH3]: 61.9 ± 0.6
C=NC(C)C(=C)O → C=NC(C)C(C)=O: 62.6 ± 0.5
CO[C@@H]1C(=N)[C@H]2N=C2N1N → COC1=C([NH-])C2N=C2N1[NH3+]: 63.9 ± 0.7
CC/C(N)=C(/C)CCl → CCC(=N)C(C)CCl: 63.9 ± 0.6
CCNC(=S)CCN → CCN/C(S)=C/CN: 65.2 ± 0.6
CC1=C(C(O)C(N)=O)[SiH2]1 → CC1=C(/C(O)=C(/N)O)[SiH2]1: 65.4 ± 0.6
CC(C)C/N=N/C=N → CC(C)/C=N/NC=N: 65.8 ± 0.6
C/C([O-])=C\C(=O)C[SiH3] → CC(O)=C=C([O-])C[SiH3]: 66.3 ± 0.6
CN(CC=O)C(O)=S → CN(/C=C/O)C(O)=S: 69.1 ± 0.6
COC(N)(ON)C(C)=O → C=C(O)C(N)(OC)ON: 71.2 ± 0.6
C/C(N)=C(\O)CC=N → C=C([NH3+])[C-](O)CC=N: 75.5 ± 0.6
C=C(C)OCC(N)(N)CN → C=C(C)O[CH-]C(N)([NH3+])CN: 76.4 ± 0.7
C=C(OC)C(C)/C=C\C → C/C=C\C(C)=C(\C)OC: 79.3 ± 0.4